Loss of methanethiol: 6 computed examples (gas phase, no zero-point energy; products apart; closed-shell steps only; from a machine-learned potential, ±0.6 kcal/mol)

barrier, reaction energy in kcal/mol
CNC(CN)CSC>>C/N=C/CCN.CS  79.5  +16.3
COC(C)(S)SC>>COC(C)=S.CS  37.9  +6.0
CSC1CC(=O)OC1=O>>CS.O=C1C=CC(=O)O1  66.3  +22.3
C=CC(N)SC>>C=CC=N.CS  47.4  +16.3
CO[C@@H](SC)[C@H](O)CO>>CO/C=C(/O)CO.CS  63.6  +22.4
CO[C@@H](C)[C@@](C)(O)SC>>COC(C)C(C)=O.CS  49.4  +11.8